Dissociation, calculated barrier and reaction energy (electronic energies, gas phase; products in contact)

barrier, reaction energy in eV
CCN(P)O/C(C)=C(/S)CO | C/C([O-])=C(\S)CO.CC[N+]#[PH2] | 0.92 ± 0.09 | 0.70 ± 0.09
C[C@@H]1N[C@@]1(Cl)NCCCl | CC1N/C1=[NH+]/CCCl.[Cl-] | 0.97 ± 0.03 | 0.62 ± 0.03
N#Cc1ccc(CC(=N)[O-])cc1 | N=C=O.[CH2-]c1ccc(C#N)cc1 | 1.30 ± 0.04 | 0.68 ± 0.04
C=C[C@@](C)(CC)[C@](N)(Cl)NO | C=CC(C)(CC)/C(N)=[NH+]\O.[Cl-] | 0.98 ± 0.03 | -0.16 ± 0.03